Computed reactions, easiest found (gas phase, electronic energies; products apart; from a machine-learned potential, ±0.6 kcal/mol)

reaction, barrier, reaction energy (kcal/mol)
CN(C)CC(Cl)CO >> CN(C)/C=C/CO.Cl  53  15
CN(C)CC(Cl)CO >> CN(C)C/C=C/O.Cl  59  18
CN(C)CC(Cl)CO >> CN(C)CC(O)CCl  62  -2
CN(C)CC(Cl)CO >> CN(C)CCC(O)Cl  68  -4
CN(C)CC(Cl)CO >> C=C(Cl)CN(C)C.O  75  13
CN(C)CC(Cl)CO >> C=O.CN(C)CCCl  99  22
CN(C)CC(Cl)CO >> CN1CCC(Cl)C1.O  102  -5